Easiest reactions found, calculated (electronic energies, gas phase; reactants and products apart; closed-shell steps only; machine-learned potential)

C[C@H]1O[C@@H]2S[C@]12Cl

| product | barrier (kJ/mol) | reaction energy (kJ/mol) |
|---|---|---|
| C[C@H]1O[C@@H](Cl)C1=S | 116 ± 2 | -33 ± 2 |
| C[C@@H]1S[C@@]1(Cl)C=O | 139 ± 2 | -97 ± 2 |
| C/C=C(\Cl)SC=O | 191 ± 9 | -104 ± 2 |
| C[C@H]1O[C@]1(Cl)C=S | 208 ± 3 | -9 ± 2 |
| CC1OC(S)=C1Cl | 209 ± 9 | -1 ± 2 |
| CC1=C(Cl)C(S)O1 | 261 ± 9 | -8 ± 2 |

---

COC=C=NN.O=NC1=CN1

| product | barrier (kJ/mol) | reaction energy (kJ/mol) |
|---|---|---|
| CO/C=C(\N=[NH2+])C1N/C1=N/[O-] | 35 ± 9 | -212 ± 9 |
| CO[C@H](C#[N+]N)[C@@H]1N/C1=N/[O-] | 38 ± 9 | -98 ± 9 |
| CO[C@H]1ON=C2N[C@@H]2/C1=N/N | 57 ± 3 | -357 ± 3 |

---

OCCCN=C=S.c1ccoc1

| product | barrier (kJ/mol) | reaction energy (kJ/mol) |
|---|---|---|
| OCCCNC(=S)c1ccoc1 | 238 ± 4 | -86 ± 4 |

---

C[C@]1(CF)N=C[C@H]1F

| product | barrier (kJ/mol) | reaction energy (kJ/mol) |
|---|---|---|
| C/C(CF)=N/C=C/F | 128 ± 2 | -19 ± 2 |
| C#N.C/C(=C/F)CF | 219 ± 9 | +4 ± 2 |
| C[C@]1(F)CN=C[C@H]1F | 309 ± 2 | -99 ± 2 |